Isomers, calculated energies in kJ/mol (electronic energies, gas phase; best shapes found; ±2 kJ/mol)

isomer,energy
BOC/N=C/OC,0
CN1C[OH+][BH2-]C1=O,29
C/[O+]=C1/[BH2-]OCN1,34
COC1=NC[OH+][BH2-]1,62